Loss of hydrogen, calculated reaction energy and barrier (gas phase, electronic energies; products apart, ions in contact; closed-shell steps only; from a machine-learned potential, ±0.02 eV)

reaction energy, barrier in eV
OC[N+]#CB(O)O | O[B-](O)=C=[N+]=C=[OH+].[H][H] | 3.30 | 4.10
CCC1=C(S)C1 | C/C=C1C=C/1S.[H][H] | 1.75 | 3.32
COCO[SiH](CO)CO | COCO[Si]1(CO)CO1.[H][H] | 0.82 | 2.54
BC(F)C(=O)CC | O=C1CCBC1F.[H][H] | 0.62 | 1.38
BC(N)=C=C=O | N=C1BC1=C=O.[H][H] | 1.57 | 3.61
CCC(F)=C=N | C/C=C(/F)C#N.[H][H] | 0.18 | 2.85